Lowest calculated barriers found (electronic energies, gas phase; closed-shell steps only; from a machine-learned potential)

CS[C@H]1[C@H]2CCC[C@H]21
  CSC1=CCCCC1   activation energy 269 ± 9 kJ/mol, ΔE -62 ± 2 kJ/mol
  C=CCC/C=C/SC   activation energy 405 ± 9 kJ/mol, ΔE 44 ± 2 kJ/mol
[SiH3][C@H]1[C@@H]2CCC[C@H]12
  [SiH3]CC1=CCCC1   activation energy 259 ± 9 kJ/mol, ΔE -44 ± 2 kJ/mol
  [SiH3]C=C1CCCC1   activation energy 259 ± 9 kJ/mol, ΔE -38 ± 2 kJ/mol
  [SiH2]=CC1CCCC1   activation energy 331 ± 2 kJ/mol, ΔE 55 ± 2 kJ/mol
c1ccc([C@@H]2[C@H]3CCC[C@H]32)cc1
  C1=CC/C(=C/C2C=CCC2)C=C1   activation energy 365 ± 2 kJ/mol, ΔE 115 ± 2 kJ/mol
CS(=O)(=O)C(Cl)Cl
  CS(=O)(O)=C(Cl)Cl   activation energy 251 ± 2 kJ/mol, ΔE 202 ± 2 kJ/mol  ([1,3] hydrogen shift)
  C=S(=O)(O)C(Cl)Cl   activation energy 273 ± 2 kJ/mol, ΔE 191 ± 2 kJ/mol  ([1,3] hydrogen shift)
  CC(Cl)S(=O)(=O)Cl   activation energy 360 ± 2 kJ/mol, ΔE -37 ± 2 kJ/mol